Reactions found by calculation (electronic energies, gas phase; products apart; closed-shell steps only)

reactant: C[O:1][CH2:2][Si:3](C)(Cl)[SiH2:4]CO
product: C[O:1][Si:3](C)(Cl)[CH2:2][SiH2:4]CO
bonds: broken O1–C2, Si3–Si4; formed O1–Si3, C2–Si4
barrier: 249 ± 3 kJ/mol
reaction energy: -221 ± 3 kJ/mol

reactant: COC[Si](C)(Cl)[SiH2:1]C[OH:2]
product: COC[Si](C)(Cl)[SiH-:1]C[OH2+:2]
bonds: broken Si1–H3; formed O2–H3
barrier: 250 ± 3 kJ/mol
reaction energy: 235 ± 3 kJ/mol

reactant: CO[CH2:1][Si:2](C)(Cl)[SiH2:3]CO
product: CO/[CH:1]=[Si:2](/C)Cl.OC[SiH3:3]
bonds: broken C1–H4, Si2–Si3; formed Si3–H4
barrier: 315 ± 3 kJ/mol
reaction energy: 237 ± 3 kJ/mol

reactant: C[Si](Cl)(C[O:2][CH3:1])[SiH2:3]CO
product: C[Si@]1(Cl)C[O:2][Si@H:3]1CO.[CH4:1]
bonds: broken C1–O2, Si3–H4; formed C1–H4, O2–Si3
barrier: 328 ± 3 kJ/mol
reaction energy: -76 ± 3 kJ/mol

reactant: C[Si](Cl)([SiH2]CO)[CH2:3][O:2][CH3:1]
product: C[Si](Cl)([SiH2]CO)[CH3:3].[CH2:1]=[O:2]
bonds: broken C1–H4, O2–C3; formed C3–H4
barrier: 350 ± 9 kJ/mol
reaction energy: 16 ± 3 kJ/mol